Calculated relative energies of isomers, kJ/mol (gas phase, no zero-point energy; best shapes found)

CC1=CCPS1  0
CC12CCP1S2  31 ± 2
CC1=CPCS1  39 ± 2
CC(=S)C1CP1  104 ± 2
C=P/C=C(/C)S  121 ± 2
C[C@@]1(S)[C@@H]2CP21  133 ± 2
CC(=S)CC=P  139 ± 2
C/C(S)=C1\CP1  160 ± 2

C=C(C)/C=C1/C(=C=N)N1CF  0
C=C(C)C#CN(C#CN)CF  19 ± 3
C=C(C)C#CN([C]C=N)CF  76 ± 3
CC1=C=C=[N+](CF)[C-]=C(N)C1  109 ± 4